Calculated reactions (gas phase, electronic energies; relative to separate molecules; ±0.5 kcal/mol)

reactant: O=CS.SC1N=N1
product: OC(S)SC1N=N1
barrier: 34 kcal/mol

reactant: O=CS.SC1N=N1
product: S=CON1NC1S
barrier: 38 kcal/mol

reactant: O=CS.SC1N=N1
product: O=CN1C(S)N1S
barrier: 50 kcal/mol

reactant: O=CS.SC1N=N1
product: OC(S)N1N=C1S
barrier: 54 kcal/mol

reactant: CC(=O)C(O)=C=O
product: CC1=C(O)C(=O)O1
barrier: 15 kcal/mol

reactant: CC(=O)C(O)=C=O
product: O=C/C(O)=C1\CO1
barrier: 64 kcal/mol

reactant: CC(=O)C(O)=C=O
product: C=C=O.OC#CO
barrier: 83 kcal/mol